Isomers, calculated energies in kcal/mol (gas phase, no zero-point energy; best shapes found; machine-learned potential, ±0.6 kcal/mol)

isomer,energy
CC(=O)CN(C=O)Cc1ccco1,0.0
C=C1CN(Cc2ccco2)C(O)O1,20.0
C=C1CN(C=O)C[C@H]2OC=C[C@@H]2O1,23.7

isomer,energy
CN(C=O)Cc1ccc(F)cc1,0.0
O=CN1CC2=CCC(F)=CC2C1,17.7
CN1C=C2C=CC(F)=C[C@H]2[C@@H]1O,32.8
C=C1C=CC(F)=CC1O/C=N/C,47.6
CN(C=O)CC1=CCC(F)=C=C1,74.8

isomer,energy
OB1CCC=C1O,0.0
O=C1CCCB1O,1.3
CCCC(=O)B=O,7.8
OB1OC12CCC2,16.6
C=CCC(=O)BO,23.7

isomer,energy
CC(=O)NCN(C)C=O,0.0
CN1CNC(C)(O)C1=O,8.3
C/C(O)=N\CN(C)C=O,14.3
CC1=NCN(C)C(O)O1,23.7
C=C(O)NCN(C)C=O,27.1
CC(=O)N1CN(C)C1O,30.4